Isomers, calculated energies in kcal/mol (gas phase, no zero-point energy; best shapes found; machine-learned potential, ±0.7 kcal/mol)

isomer,energy
C[C@H]1CC(=[OH+])O[C@@H]1C,0
C=C(O)[O+]1[C@H](C)[C@H]1C,61
C[CH+]C[C@@]1(O)O[C@@H]1C,73

isomer,energy
CC(CCl)C(=O)CCl,0
CCC(Cl)/C(O)=C/Cl,7
C/C=C(/Cl)C(O)CCl,12
C[C@H]1[C@@H](Cl)[C@]1(O)CCl,20

isomer,energy
CC/C(S)=C1/SC1N=C=S,0
CCC1(SC#N)S/C1=C\S,3
CCC(S)(SC#N)C1=CS1,30

isomer,energy
CC[C@]1(C)C(N)=CO[C@@H]1N,0
CC[C@](C)(C=N)[C@H](N)C=O,5
CC[C@]1(C)CN[C@]1(N)C=O,9
CCC(C)(C=N)/C(N)=C\O,10
CC[C@]1(C)[C@H](N)[C@]1(N)C=O,11